Reactions found by calculation (gas phase, no zero-point energy; reactants and products apart; closed-shell steps only; machine-learned potential)

reactant: CC1=C[C@H:1](C)[C@:2]12C=C2N
product: CC(/C=[CH:1]\C)=[C:2]1C=C\1N
bonds: broken C1–C2
barrier: 146 ± 3 kJ/mol
reaction energy: -19 ± 3 kJ/mol

reactant: C[C@H]1C=[C:1](C)[C@@:2]12C=C2[NH2:3]
product: CC(/C=[CH:1]/C)[C:2]1=CC1=[NH:3]
bonds: broken C1–C2, N3–H4; formed C1–H4
barrier: 228 ± 3 kJ/mol
reaction energy: -29 ± 3 kJ/mol

reactant: C[C@H]1C=[C:2]([CH3:1])[C@:3]12C(N)=[CH:4]2
product: CC(C=[C:2]=[CH2:1])[C:3]1=C(N)[CH2:4]1
bonds: broken C1–H5, C2–C3; formed C4–H5
barrier: 231 ± 3 kJ/mol
reaction energy: 43 ± 3 kJ/mol


reactant: CC(=[C:1]=O)[PH:2]O
product: C/C([CH:1]=O)=[P:2]\O
bonds: broken P2–H3; formed C1–H3
barrier: 132 ± 2 kJ/mol
reaction energy: -22 ± 2 kJ/mol

reactant: CC(=[C:1]=O)[PH:2][OH:3]
product: CC([C:1](=O)[OH:3])=[PH:2]
bonds: broken P2–O3; formed C1–O3
barrier: 179 ± 2 kJ/mol
reaction energy: -6 ± 2 kJ/mol

reactant: C[C:1](=C=O)[PH:2][OH:3]
product: C[CH:1]=C=O.[PH:2]=[O:3]
bonds: broken C1–P2, O3–H4; formed C1–H4
barrier: 192 ± 2 kJ/mol
reaction energy: 137 ± 2 kJ/mol

reactant: C[C:1](=C=[O:2])[PH:3]O
product: C[C:1]#C[O:2][PH:3]O
bonds: broken C1–P3; formed O2–P3
barrier: 262 ± 2 kJ/mol
reaction energy: 99 ± 2 kJ/mol

reactant: CC(=[C:1]=[O:2])[PH:3]O
product: CC1=[C:1]([OH:2])[P:3]1O
bonds: broken P3–H4; formed C1–P3, O2–H4
barrier: 296 ± 2 kJ/mol
reaction energy: 55 ± 2 kJ/mol


reactant: CN/[N:1]=C(\C(C)(C)OC)[SH:2]
product: CN[NH:1]C(C(C)(C)OC)=[S:2]
bonds: broken S2–H3; formed N1–H3
barrier: 121 ± 3 kJ/mol
reaction energy: -53 ± 3 kJ/mol


reactant: CC[C@H:1]([OH:2])[C@H:3](C)[B:4](C)C
product: CC/[CH:1]=[CH:3]/C.C[B:4](C)[OH:2]
bonds: broken C1–O2, C3–B4; formed O2–B4
barrier: 78 ± 3 kJ/mol
reaction energy: -89 ± 3 kJ/mol

reactant: CC[C@@H]([C@H](C)[B:2](C)[CH3:3])[OH:1]
product: CC[C@H]1[C@H](C)[B:2](C)[O:1]1.[CH4:3]
bonds: broken O1–H4, B2–C3; formed O1–B2, C3–H4
barrier: 157 ± 3 kJ/mol
reaction energy: -59 ± 3 kJ/mol

reactant: CC[C@H:1]([OH:2])[C@H:3](C)B(C)C
product: CB(C)[CH2:3]C.CC[CH:1]=[O:2]
bonds: broken C1–C3, O2–H4; formed C3–H4
barrier: 354 ± 3 kJ/mol
reaction energy: 53 ± 3 kJ/mol

reactant: CB(C)[C@@H](C)[C@H:2]([CH2:1]C)[OH:3]
product: CB(C)C(C)[CH:2]=[O:3].C[CH3:1]
bonds: broken C1–C2, O3–H4; formed C1–H4
barrier: 374 ± 3 kJ/mol
reaction energy: 45 ± 3 kJ/mol


reactant: C=C=C[C@@H](F)[C@:1](CF)([CH3:2])[F:3]
product: C=C=CC(F)[C:1](CF)=[CH2:2].[FH:3]
bonds: broken C1–F3, C2–H4; formed F3–H4
barrier: 263 ± 3 kJ/mol
reaction energy: 72 ± 3 kJ/mol

reactant: C[C@@](F)(CF)[C@@H:2](C=C=[CH2:1])[F:3]
product: CC(F)(CF)/[CH:2]=C/C#[CH:1].[FH:3]
bonds: broken C1–H4, C2–F3; formed F3–H4
barrier: 273 ± 3 kJ/mol
reaction energy: 54 ± 3 kJ/mol

reactant: C=C=C[C@@H](F)[C@:1](C)([F:2])[CH2:3]F
product: C=C=CC(F)/[C:1](C)=[CH:3]\F.[FH:2]
bonds: broken C1–F2, C3–H4; formed F2–H4
barrier: 275 ± 3 kJ/mol
reaction energy: 68 ± 3 kJ/mol

reactant: C=C=C[C@@H:1](F)[C@@:2](C)(CF)[F:3]
product: C=C=C/[C:1](F)=[C:2](/C)CF.[FH:3]
bonds: broken C1–H4, C2–F3; formed F3–H4
barrier: 279 ± 3 kJ/mol
reaction energy: 51 ± 3 kJ/mol

reactant: C=C=[CH:1][C@H:2]([C@](C)(F)CF)[F:3]
product: C=C=[C:1]=[CH:2]C(C)(F)CF.[FH:3]
bonds: broken C1–H4, C2–F3; formed F3–H4
barrier: 302 ± 3 kJ/mol
reaction energy: 87 ± 3 kJ/mol


reactant: C/C=N\[C:3]#[C:4]Br.O=[C:1]=[C:2]1SC1Br
product: C/C=N\[C:3]1=[C:4](Br)[C:1](=O)[C@@:2]12S[C@@H]2Br
bonds: formed C1–C4, C2–C3
barrier: 37 ± 4 kJ/mol
reaction energy: -284 ± 4 kJ/mol

reactant: C/[CH:3]=N\C#[C:4]Br.O=[C:1]=[C:2]1SC1Br
product: C[C@H:3]1N=C=[C:4](Br)[C:1](=O)[C@@:2]12S[C@@H]2Br
bonds: formed C1–C4, C2–C3
barrier: 75 ± 4 kJ/mol
reaction energy: -205 ± 4 kJ/mol

reactant: C/[CH:3]=N\C#[C:4]Br.O=[C:1]=[C:2]1SC1Br
product: C[C@@H:3]1N=C=[C:4](Br)[C:1](=O)[C@@:2]12S[C@@H]2Br
bonds: formed C1–C4, C2–C3
barrier: 81 ± 4 kJ/mol
reaction energy: -200 ± 4 kJ/mol

reactant: C/C=N\C#[C:3]Br.O=C=C1[S:1][CH:2]1Br
product: CC=[N+]=C=[C:3](Br)[CH:2](Br)C(=C=O)[S-:1]
bonds: broken S1–C2; formed C2–C3
barrier: 122 ± 9 kJ/mol
reaction energy: -105 ± 9 kJ/mol